Calculated relative energies of isomers, kcal/mol (electronic energies, gas phase; best shapes found)

C=CCCC#CC(C)C < C=CCC/C=C1/CC1C < CC(C)C1=C=CCC1C
0.0, 7.4 ± 0.4, 30.2 ± 2.0

---

CC1=CCOC(C)=C1 < CC1=C[C@@H](C)[C@@H]1C=O < C=C1C=C(C)C1CO < CC1=C[C@@]2(C)OC[C@@H]12
0.0, 15.8 ± 0.4, 25.7 ± 0.4, 34.7 ± 0.4